Lowest calculated barriers found (gas phase, electronic energies; products apart; machine-learned potential)

Reactions of C/C=C\N=[N+]=[N-]

| product | barrier (kcal/mol) | reaction energy (kcal/mol) |
|---|---|---|
| CC1C=N1.N#N | 33.7 ± 2.0 | -25.1 ± 0.4 |
| CC1C=NN=N1 | 37.5 ± 0.4 | -7.0 ± 0.4 |


Reactions of [N-]=[N+]=N/C=C/c1ccc(N)cc1

| product | barrier (kcal/mol) | reaction energy (kcal/mol) |
|---|---|---|
| N#N.Nc1ccc(C2C=N2)cc1 | 29.5 ± 2.2 | -25.0 ± 0.8 |
| C#Cc1ccc(N)cc1.[N-]=[N+]=N | 58.8 ± 0.8 | +33.0 ± 0.8 |


Reactions of C=CC/C=C\N=[N+]=[N-]

| product | barrier (kcal/mol) | reaction energy (kcal/mol) |
|---|---|---|
| C=CCC1C=N1.N#N | 33.7 ± 2.1 | -25.5 ± 0.6 |
| C1=CN2CC2C1.N#N | 41.4 ± 0.6 | -47.3 ± 0.6 |
| C=C/C=C/C=N\N=N | 45.5 ± 0.6 | +6.1 ± 0.6 |
| C=CCC=C=NN=N | 64.3 ± 0.6 | +25.6 ± 0.6 |


Reactions of [N-]=[N+]=N/C=C\CCO

| product | barrier (kcal/mol) | reaction energy (kcal/mol) |
|---|---|---|
| N#N.OCCC1C=N1 | 32.1 ± 0.6 | -24.8 ± 0.6 |
| OCCC1C=NN=N1 | 37.5 ± 0.6 | -8.1 ± 0.6 |